Easiest reactions found, calculated (gas phase, no zero-point energy; relative to the pair in contact; products in contact; machine-learned potential, ±1 kcal/mol)

reaction, reaction energy, barrier (kcal/mol)
COc1ccc(/C=C/CCl)cc1.C[O-] >> CO.COc1ccc(/[C-]=C/CCl)cc1  5  7
COc1ccc(/C=C/CCl)cc1.C[O-] >> CO.COc1ccc(/C=[C-]/CCl)cc1  6  8
COc1ccc(/C=C/CCl)cc1.C[O-] >> COC/C=C/c1ccc(OC)cc1.[Cl-]  -42  9